Partners for CCN=C=O: lowest calculated barriers found (gas phase, electronic energies; relative to separate molecules; from a machine-learned potential, ±0.5 kcal/mol)

| partner | products | barrier (kcal/mol) | reaction energy (kcal/mol) |
|---|---|---|---|
| methylenetrimethylphosphorane | CC/N=C1\CP(C)(C)(C)O1 | -0.3 | -20.0 |
| 1,3-butadiene | CCN1CC=CCC1=O | 38.7 | -32.1 |
| hydrogen sulfide | CCNC(=O)S | 33.7 | -16.9 |
| hydrogen chloride | CCNC(=O)Cl | 20.8 | -15.1 |
| methanethiol | CCNC(=O)SC | 31.7 | -21.3 |
| formic acid | CCNC(=O)OC=O | 10.2 | -13.5 |